Calculated barriers (electronic energies, gas phase; relative to separate molecules)

C=C/C=C/SC.O=[O+][O-]

| product | barrier (kJ/mol) | kind |
|---|---|---|
| C=C[C@H]1OOO[C@@H]1SC | 11 ± 3 | [3+2] cycloaddition |
| CS/C=C/C1COOO1 | 18 ± 3 | [3+2] cycloaddition |

CCOC(Cl)=C=C(C)C

| product | barrier (kJ/mol) | kind |
|---|---|---|
| C=C.CC(C)=CC(=O)Cl | 160 ± 3 | loss of ethylene |
| C=C(C)C#COCC.Cl | 185 ± 3 | loss of hydrogen chloride |
| CCO[C]C(Cl)=C(C)C | 211 ± 3 | [1,2] shift of a group |
| CC(C)C#CCl.CC=O | 229 ± 3 | loss of acetaldehyde |
| C=C.CC(C)=C=C(O)Cl | 280 ± 3 | loss of ethylene |
| CC(C)=C=C=O.CCCl | 287 ± 3 |  |

CC1C[Si]1(C)C.C[C@H]1O[C@H]1F

| product | barrier (kJ/mol) | kind |
|---|---|---|
| C[C@H]1[C@@H](C)C[Si](C)(C)O[C@H]1F | 167 ± 9 |  |
| C[C@H]1C[Si](C)(C)O[C@H](C)[C@@H]1F | 205 ± 4 |  |